Easiest reactions found, calculated (gas phase, electronic energies; products apart; closed-shell steps only; machine-learned potential)

product, reaction energy, barrier (kJ/mol)

Start: CCC(C)(OC)C(C)=C=O
CC/C(C)=C(\C)C(=O)OC	-97 ± 2	157 ± 2  ([1,3] shift of a group)
C=O.CC/C(C)=C(/C)C=O	+37 ± 2	203 ± 2  (loss of formaldehyde)
C=O.CC/C(C)=C(\C)C=O	+36 ± 2	204 ± 2  (loss of formaldehyde)
CO[C@]1(C)CCC(=O)[C@H]1C	-90 ± 2	263 ± 2
CO[C@]1(C)CCC(=O)[C@@H]1C	-95 ± 2	274 ± 2
C=C.CO/C(C)=C(/C)C=O	+95 ± 2	281 ± 2  (loss of ethylene)
C=C(CC)OC.CC=C=O	+89 ± 2	312 ± 2

Start: CCCC(Cl)NF
CCC/C=N\F.Cl	+32 ± 2	139 ± 2  (loss of hydrogen chloride)
CC/C=C/NF.Cl	+85 ± 2	178 ± 2  (loss of hydrogen chloride)
CCCC(F)NCl	-93 ± 2	197 ± 2
CCCC(=N)Cl.F	-173 ± 2	212 ± 2  (loss of hydrogen fluoride)
CCC(CCl)NF	+4 ± 2	329 ± 2
CCCF.N=CCl	-102 ± 2	343 ± 2

Start: CC#CC1(C)N=CS1
CC#C/C(C)=N/C=S	-17 ± 2	71 ± 2  (ring opening)
CC#C/C(C)=N\C=S	-22 ± 2	72 ± 2  (ring opening)
C#N.CC#CC(C)=S	+20 ± 2	237 ± 2  (retro-[2+2] cycloaddition)

Start: C[C@H](O)[C@@]1(O)C[C@H]1ON
C[C@@H](ON)C(=O)[C@H](C)O	-97 ± 3	278 ± 3

Start: C=NC1(SC)CCOC1
C/N=C1/CCOC1.C=S	+100 ± 3	178 ± 3
C=NC1=CCOC1.CS	+94 ± 3	244 ± 3  (loss of methanethiol)
C=N.CSC1=CCOC1	+82 ± 3	299 ± 3
CSC1=NCCOCC1	-45 ± 3	300 ± 9  ([1,3] shift of a group)
C=CC(CO)(N=C)SC	+40 ± 3	349 ± 3
C=N[C@H]1CCO[C@H]1SC	-7 ± 3	368 ± 3

Start: CC1(C)CCN1C(=O)O
CC1(C)CCN1.O=C=O	+30 ± 3	168 ± 3  (loss of carbon dioxide)
C=C(C)CCN=C(O)O	+69 ± 3	221 ± 3
C=C(C)C.C=NC(=O)O	+120 ± 3	287 ± 3  (retro-[2+2] cycloaddition)
C=C.CC(C)=NC(=O)O	+93 ± 3	315 ± 9  (retro-[2+2] cycloaddition)